Easiest reactions found, calculated (gas phase, no zero-point energy; reactants and products apart)

Start: C=COC.O=CCC(=O)O

| product | reaction energy (kcal/mol) | barrier (kcal/mol) |
|---|---|---|
| COC(C)OC(=O)CC=O | -19.6 ± 0.4 | 20.9 ± 0.4 |
| COC(C)O/C(O)=C\C=O | -1.6 ± 0.4 | 29.5 ± 0.4 |
| COCCOC(=O)CC=O | -10.6 ± 0.4 | 45.0 ± 0.4 |
| COC(CC=O)CC(=O)O | -23.2 ± 0.4 | 54.6 ± 0.4 |

---

Start: C=COC.O=COC(F)(F)F

| product | reaction energy (kcal/mol) | barrier (kcal/mol) |
|---|---|---|
| COC(CC=O)OC(F)(F)F | -17.0 ± 0.8 | 31.9 ± 0.8 |
| CO/C=C/C(O)OC(F)(F)F | -9.0 ± 0.8 | 59.9 ± 0.8 |
| C=COCC=O.OC(F)(F)F | 1.7 ± 0.8 | 72.2 ± 0.8 |
| COC(F)CC(F)(F)OC=O | -24.4 ± 0.8 | 92.0 ± 0.8 |

---

Start: C=COC.O=CC=O

| product | reaction energy (kcal/mol) | barrier (kcal/mol) |
|---|---|---|
| COCCC(=O)C=O | -27.2 ± 0.3 | 38.9 ± 0.3 |
| COC(C)OC=C=O | -7.3 ± 0.3 | 40.5 ± 0.4 |
| COCCOC=C=O | 5.1 ± 0.3 | 54.3 ± 0.3 |
| C=CC(=O)C=O.CO | -10.9 ± 0.3 | 81.9 ± 0.3 |